Isomers by computed energy, kcal/mol (gas phase, electronic energies; best shapes found; from a machine-learned potential, ±0.7 kcal/mol)

CCCCC(=S)CC  0.0
CCC/C=C(\S)CC  2.4
C/C=C(/S)CCCC  4.0
CCCCC1(S)CC1  11.1

---

COCc1cccc(CS)c1  0.0
SC[C@H]1C=C[C@@H]2COCC2=C1  18.1
COCC1=CC2(CC=C1)CS2  28.4
COCC1=C=C(CS)C=CC1  72.7